Calculated start, saddle point and product (gas phase, electronic energies; ±0.7 kcal/mol)

CCC[C@@H]1CC(=N)[C@H](N)O1 → CCCC(O)CC(=N)C=N

Start (Å)
C -3.115 0.024 2.027
C -2.262 -0.194 0.786
C -0.916 0.509 0.889
C -0.090 0.374 -0.365
C 0.350 -1.047 -0.722
C 1.697 -0.825 -1.356
N 2.442 -1.727 -1.841
C 2.010 0.660 -1.232
N 3.386 0.904 -0.970
O 1.135 1.095 -0.192
H -4.068 -0.499 1.954
H -3.323 1.084 2.171
H -2.602 -0.337 2.919
H -2.796 0.173 -0.095
H -2.107 -1.264 0.631
H -1.066 1.571 1.095
H -0.342 0.100 1.726
H -0.635 0.812 -1.212
H -0.332 -1.568 -1.389
H 0.471 -1.647 0.182
H 3.312 -1.298 -2.165
H 1.738 1.174 -2.162
H 3.651 0.505 -0.079
H 3.585 1.893 -0.949

Saddle point (Å), 57.7 kcal/mol above the start
C -2.838 -0.299 2.225
C -2.079 -0.407 0.911
C -0.871 0.520 0.872
C -0.129 0.471 -0.448
C 0.508 -0.887 -0.768
C 1.573 -0.555 -1.763
N 1.733 -1.174 -2.862
C 2.370 0.644 -1.350
N 3.067 0.583 -0.195
O 0.942 1.416 -0.447
H -3.702 -0.962 2.241
H -3.192 0.718 2.386
H -2.197 -0.564 3.066
H -2.745 -0.164 0.080
H -1.756 -1.439 0.759
H -1.188 1.549 1.052
H -0.172 0.256 1.673
H -0.808 0.749 -1.260
H -0.186 -1.618 -1.171
H 0.976 -1.287 0.135
H 2.483 -0.749 -3.409
H 2.654 1.314 -2.159
H 1.923 1.032 0.240
H 3.759 1.322 -0.155

Product (Å), 10.1 kcal/mol from the start
C -2.958 -0.716 2.086
C -2.066 -0.626 0.855
C -1.021 0.472 0.996
C -0.170 0.707 -0.244
C 0.689 -0.512 -0.586
C 1.593 -0.262 -1.756
N 1.205 -0.561 -2.936
C 2.932 0.333 -1.516
N 3.292 0.716 -0.356
O 0.622 1.875 -0.082
H -3.713 -1.494 1.980
H -3.471 0.230 2.261
H -2.367 -0.941 2.974
H -2.677 -0.432 -0.030
H -1.582 -1.591 0.692
H -1.518 1.417 1.227
H -0.359 0.253 1.839
H -0.824 0.912 -1.096
H 0.040 -1.346 -0.845
H 1.282 -0.781 0.291
H 1.922 -0.315 -3.621
H 3.570 0.413 -2.401
H 1.472 1.611 0.289
H 4.231 1.103 -0.372

Changing bonds at start, saddle and product (Å; atoms numbered as listed): C8-O10 1.43, 1.86, 3.13; N9-H23 1.01, 1.30, 2.13; O10-H23 2.59, 1.26, 0.96